Retro-[2+2] cycloaddition: 6 computed examples (gas phase, electronic energies; products apart; closed-shell steps only; machine-learned potential)

barrier, reaction energy in kcal/mol
NN1CC(Cl)O1 → C=NN.O=CCl: 14.7 ± 0.4, -27.8 ± 0.4
C[C@H]1ON2C=CC[C@H]12 → C1=CN=CC1.CC=O: 21.5 ± 2.1, -31.3 ± 0.6
S=C1CC2(CS2)N1 → C=C1CS1.N=C=S: 47.5 ± 0.6, +16.6 ± 0.5
C=C1NC(=S)N1C → C=C=N.CN=C=S: 55.0 ± 0.5, +17.9 ± 0.5
CC1CC(=S)N1N=S → C=CC.S=C=NN=S: 56.0 ± 2.1, +29.6 ± 2.1
O=CC1=CC(F)O1 → C#CC=O.O=CF: 62.7 ± 0.5, +5.4 ± 0.5